Computed activation energies (gas phase, electronic energies; relative to separate molecules; closed-shell steps only; machine-learned potential)

# CC(S)(Cl)CO.CC1(F)C=N1

| product | barrier (kcal/mol) | kind |
|---|---|---|
| C[C@@](Cl)(CO)S[C@@H]1N[C@@]1(C)F | 37.0 ± 0.8 | addition |

# C/C=C1\C[C@@](C)(Cl)[C@@H](CC)O1

| product | barrier (kcal/mol) | kind |
|---|---|---|
| C/C=C/C(C)(Cl)CC(=O)CC | 56.1 ± 0.8 |  |

# CC(=N)C(O)(S)SCN

| product | barrier (kcal/mol) | kind |
|---|---|---|
| CC(=N)C(=S)SCN.O | 34.9 ± 0.6 | loss of water |
| CC(=N)C(O)=S.NCS | 36.9 ± 0.7 |  |
| CC(=N)C(=O)SCN.S | 40.4 ± 0.6 | loss of hydrogen sulfide |
| CC(=N)C(=O)S.NCS | 49.9 ± 0.6 |  |

# COC1=CCC(C)N1O

| product | barrier (kcal/mol) | kind |
|---|---|---|
| COC1=NC(C)C=C1.O | 41.0 ± 2.1 | loss of water |
| CO[C@@]12CC[C@@H](C)N1O2 | 54.1 ± 0.6 |  |
| CCC/C=C(\N=O)OC | 108.2 ± 0.6 |  |